Easiest reactions found, calculated (gas phase, electronic energies; reactants and products apart; from a machine-learned potential)

# C=C=C(C)OCC[SiH2]N

| product | reaction energy (eV) | barrier (eV) |
|---|---|---|
| C=C.C=C=C(C)O[SiH2]N | -0.36 ± 0.03 | 1.66 ± 0.03 |
| C=CC(C)=O.C=C[SiH2]N | -0.36 ± 0.03 | 1.92 ± 0.03 |
| CC#CC.N[SiH2]CC=O | 0.04 ± 0.03 | 2.15 ± 0.03 |
| C=C=C=C.N[SiH2]CCO | 1.29 ± 0.03 | 3.56 ± 0.03 |


# CB[C@@H]1CON2C[C@@H]12

| product | reaction energy (eV) | barrier (eV) |
|---|---|---|
| BC.C1=CC2CN2O1 | 1.16 ± 0.02 | 0.93 ± 0.02 |
| CBN1CC=CCO1 | -2.05 ± 0.02 | 1.15 ± 0.03 |
| C=C(BC)C1CN1O | 0.05 ± 0.02 | 2.58 ± 0.02 |


# CC(C)(SN)SC=O

| product | reaction energy (eV) | barrier (eV) |
|---|---|---|
| CC(C)(OC=S)SN | 0.45 ± 0.02 | 1.79 ± 0.03 |
| CC1(C)SNC(O)S1 | 0.01 ± 0.02 | 2.43 ± 0.03 |
| CC(C)(S)SN.[C-]#[O+] | 0.19 ± 0.02 | 2.60 ± 0.02 |


# C=C(C)CCN1OO1.O=CC1=NON=C1Cl

| product | reaction energy (eV) | barrier (eV) |
|---|---|---|
| CC1(CCN2OO2)CN2ON=C(Cl)C2=CO1 | -0.03 ± 0.05 | 1.64 ± 0.05 |
| CC1(CCN2OO2)COC=C2C(Cl)=NON21 | 0.06 ± 0.05 | 1.70 ± 0.05 |
| C/C(=C\CN1OO1)CN1ON=C(C=O)C1Cl | 0.08 ± 0.05 | 2.32 ± 0.05 |